Calculated reactions (gas phase, no zero-point energy; relative to separate molecules; closed-shell steps only; machine-learned potential)

reactant: C=C(C)/C(C)=C(\O)F
product: CC(C)=C(C)C(=O)F
barrier: 18.1 ± 0.6 kcal/mol

reactant: C=C(C)/C(C)=C(\O)F
product: C=C(C)C(C)=C=O.F
barrier: 47.2 ± 0.6 kcal/mol

reactant: C[C@@H]1[SiH2]N1C(=S)[C@@H](C)N
product: C=C[SiH2]/N=C(\S)C(C)N
barrier: 34.0 ± 0.6 kcal/mol

reactant: C[C@@H]1[SiH2]N1C(=S)[C@@H](C)N
product: C[C@@H]1[SiH-]/[N+]1=C(\S)[C@@H](C)N
barrier: 42.8 ± 0.6 kcal/mol

reactant: C[C@@H]1[SiH2]N1C(=S)[C@@H](C)N
product: C[CH-][N+](=[SiH2])C(=S)C(C)N
barrier: 46.5 ± 2.1 kcal/mol

reactant: CCC(CC)C(=O)C=S
product: C/C=C\CC.O=C=CS
barrier: 51.0 ± 0.7 kcal/mol

reactant: CCC(CC)C(=O)C=S
product: CCC(CC)C(O)=C=S
barrier: 65.7 ± 2.1 kcal/mol

reactant: CCC(CC)C(=O)C=S
product: CCC(CC)=C(O)C=S
barrier: 72.8 ± 0.6 kcal/mol

reactant: CCNC=N.OC1CNO1
product: C/C=[NH+]/C=N.NCC([O-])O
barrier: 40.6 ± 0.7 kcal/mol

reactant: CCNC=N.OC1CNO1
product: CCN[C@@H](N)N1C[C@H](O)O1
barrier: 43.1 ± 0.8 kcal/mol

reactant: C=C1ONC(C)SN1ONS
product: C=C1ONC(C)SN1[O-].N=[SH+]
barrier: 13.2 ± 2.1 kcal/mol

reactant: C=C1ONC(C)SN1ONS
product: C=C(O/N=C\C)N(S)ONS
barrier: 39.0 ± 0.8 kcal/mol

reactant: C=C1ONC(C)SN1ONS
product: CC(=S)NO/C(C)=N/ONS
barrier: 49.2 ± 0.8 kcal/mol

reactant: CN[C@@]1(Cl)CCC[C@H]1C
product: C/[NH+]=C1\CCCC1C.[Cl-]
barrier: 13.2 ± 0.6 kcal/mol

reactant: CN[C@@]1(Cl)CCC[C@H]1C
product: CC1CCC=C1Cl.CN
barrier: 73.9 ± 0.6 kcal/mol

reactant: CN[C@@]1(Cl)CCC[C@H]1C
product: C=CCC(C)[C-](Cl)[NH2+]C
barrier: 98.6 ± 0.6 kcal/mol

reactant: CN[C@@]1(Cl)CCC[C@H]1C
product: CCCC(C)/C(Cl)=N/C
barrier: 101.3 ± 0.6 kcal/mol

reactant: CN[C@@]1(Cl)CCC[C@H]1C
product: CCCC(C)/C(Cl)=N\C
barrier: 109.8 ± 0.6 kcal/mol